Loss of hydrogen fluoride, calculated (electronic energies, gas phase; products apart; closed-shell steps only; from a machine-learned potential, ±2 kJ/mol)

(barrier, reaction energy; kJ/mol)
CNC1CN(F)SC(OC)=N1 | C=NS/C(=N\[C]NC)OC.F | 192 | 38
C/N=N/C(O)(F)F | C/N=N/C(=O)F.F | 208 | 59
CC(Br)/C(=C(/O)F)N(C)C | CC(Br)C(=C=O)N(C)C.F | 218 | 57
NC/C=C(\F)NO | F.NCC=C=NO | 229 | 70
O=CCC(F)=S | F.O=CC=C=S | 246 | 56
CC(Cl)CCCF | ClC1CCCC1.F | 395 | -9